Calculated reactions (gas phase, electronic energies; relative to separate molecules; products apart, ions in contact; ±0.6 kcal/mol)

O=CC(/C=[CH:2]\Cl)=C/[CH3:1]>>O=C/C(C=[CH2:1])=C/[CH2:2]Cl
broken C1–H3; formed C2–H3
activation energy 43.0 kcal/mol   reaction energy +3.1 kcal/mol

C/[CH:1]=C(C=O)\C=[CH:2]/Cl>>C[C@@H:1]1C(C=O)=C[C@H:2]1Cl
formed C1–C2
activation energy 57.9 kcal/mol   reaction energy +8.8 kcal/mol

C/[CH:1]=C([CH:2]=[O:3])\[CH:4]=C/Cl>>C[C@H:1]1C(=[C:4]=CCl)[C@H:2]1[OH:3]
broken C4–H5; formed C1–C2, O3–H5
activation energy 71.8 kcal/mol   reaction energy +46.4 kcal/mol

Cl/C=C\C(C=[O:2])=C/[CH3:1]>>Cl/C=C\C(C=[CH2:1])=C/[OH:2]
broken C1–H3; formed O2–H3
activation energy 88.0 kcal/mol   reaction energy +8.2 kcal/mol

---

C1OSC([NH2:1])=[CH:2]1.NCC(=O)[N:4]=[CH2:3]>>NCC(=O)[NH:4][CH2:3][CH:2]1COSC1=[NH:1]
broken N1–H5; formed C2–C3, H5–N4
activation energy 2.9 kcal/mol   reaction energy -44.9 kcal/mol

---

C/[O+:2]=C(\Cc1cccs1)[OH:1]>>C[OH+:2]C(Cc1cccs1)=[O:1]
broken O1–H3; formed O2–H3
activation energy 46.8 kcal/mol   reaction energy +20.4 kcal/mol

C/[O+:3]=[C:1](\Cc1cccs1)[OH:2]>>C[OH:3].c1csc(C[C:1]#[O+:2])c1
broken C1–O3, O2–H4; formed O3–H4
activation energy 49.7 kcal/mol   reaction energy +20.1 kcal/mol

---

O=[C:3]1[SiH2][CH:2]1C(F)=[O:1]>>O=[C:3]1[SiH2][CH:2]=C(F)[O:1]1
broken C2–C3; formed O1–C3
activation energy 3.1 kcal/mol   reaction energy -28.0 kcal/mol

O=C(F)[CH:1]1[SiH2:2][C:3]1=O>>O=C(F)[CH:1]=[SiH2:2].[O+]#[C-:3]
broken C1–C3, Si2–C3
activation energy 3.8 kcal/mol   reaction energy -8.5 kcal/mol

O=C1[CH:2](C(F)=[O:1])[SiH2:3]1>>O=C1[CH:2]=C(F)[O:1][SiH2:3]1
broken C2–Si3; formed O1–Si3
activation energy 14.9 kcal/mol   reaction energy -45.3 kcal/mol

---

NCC(/C=[CH:2]\[SiH3])=C/[NH2:1]>>NC/C(C=[NH:1])=C/[CH2:2][SiH3]
broken N1–H3; formed C2–H3
activation energy 25.4 kcal/mol   reaction energy -2.5 kcal/mol

NCC(/C=[CH:2]\[SiH3:3])=C/[NH2:1]>>NCC1=C[NH2+:1][SiH2:3][CH2:2][CH-]1
broken Si3–H4; formed N1–Si3, C2–H4
activation energy 50.5 kcal/mol   reaction energy +23.2 kcal/mol

N/C=[C:1](\C=[CH:2]/[SiH3])[CH2:3][NH2:4]>>NC=[C:1]=C[CH2:2][SiH3].[CH2:3]=[NH:4]
broken C1–C3, N4–H5; formed C2–H5
activation energy 63.3 kcal/mol   reaction energy +39.9 kcal/mol

N/C=C(CN)\[CH:1]=[CH:2]/[SiH3:3]>>N/C=C(/CN)[CH:1]1[CH2:2][SiH2:3]1
broken Si3–H4; formed C1–Si3, C2–H4
activation energy 63.4 kcal/mol   reaction energy +10.6 kcal/mol

N/C=C(C[NH2:3])\[CH:1]=[CH:2]/[SiH3]>>N/C=C1/C[NH:3][CH:1]1[CH2:2][SiH3]
broken N3–H4; formed C1–N3, C2–H4
activation energy 69.9 kcal/mol   reaction energy +13.4 kcal/mol

[SiH3]/C=C\C(=C/[NH2:1])[CH2:2][NH2:3]>>[NH3:3].[SiH3]/C=C\C(C=[NH:1])=[CH2:2]
broken N1–H4, C2–N3; formed N3–H4
activation energy 72.0 kcal/mol   reaction energy +12.9 kcal/mol

---

CC(C)[C@H]([C@@](C)(O)[PH2:3])[C:2](S)=[CH2:1]>>CC(C)[C@@H]1[C@@](C)(O)[PH:3][CH2:1][C@@H:2]1S
broken P3–H4; formed C1–P3, C2–H4
activation energy 52.1 kcal/mol   reaction energy -19.1 kcal/mol

C=[C:1]([SH:2])[C@H:3](C(C)C)[C@@](C)(O)P>>C=[C:1]=[S:2].CC(C)[CH2:3]C(C)(O)P
broken C1–C3, S2–H4; formed C3–H4
activation energy 77.4 kcal/mol   reaction energy +21.3 kcal/mol

CC(C)[C@H]([C@@](C)(O)P)[C:2](=[CH2:1])[SH:3]>>CC(C)[C@H]([C@@](C)(O)P)[C:2]#[CH:1].[SH2:3]
broken C1–H4, C2–S3; formed S3–H4
activation energy 80.1 kcal/mol   reaction energy +32.8 kcal/mol